Isomers, calculated energies in kJ/mol (electronic energies, gas phase; best shapes found)

N=C1COSNC1=O < [O-]c1ns[nH+]c1CO < N=C(CO)C(=O)N=S < N=C1CON(S)C1=O
0, 8 ± 9, 108 ± 9, 138 ± 9

O=C1COC1(F)CCO < O=CCOC1(F)CCO1 < OCCC1(F)OC=C1O
0, 6 ± 3, 81 ± 3

BOC(C)CCO < BOCCCCO < [BH3-]/[O+]=C\CCCO < [BH3-][O+]1CC1CCO
0, 14 ± 2, 164 ± 2, 256 ± 2